Lowest calculated barriers found (gas phase, electronic energies; products apart; closed-shell steps only; ±0.6 kcal/mol)

C=N[C@@]1(C)NO[C@@]1(C)O
* C=NC(C)(NO)C(C)=O, ΔE = -8.6 kcal/mol, barrier 42.4 kcal/mol
CC(=S)CC(O)CCl
* C=C(C)S.O=CCCl, ΔE = +22.3 kcal/mol, barrier 40.5 kcal/mol
* C[C@@]1(S)C[C@H](CCl)O1, ΔE = +9.2 kcal/mol, barrier 45.2 kcal/mol
* C=C(O)CC(C)=S.Cl, ΔE = +15.3 kcal/mol, barrier 63.0 kcal/mol  (loss of hydrogen chloride)
* C=C(S)CC(O)CCl, ΔE = +4.3 kcal/mol, barrier 63.7 kcal/mol  ([1,3] hydrogen shift)
* CC(=S)/C=C/CCl.O, ΔE = +11.6 kcal/mol, barrier 64.7 kcal/mol  (loss of water)
* CC(=S)C/C=C\Cl.O, ΔE = +15.0 kcal/mol, barrier 79.6 kcal/mol  (loss of water)
* CC(=S)CC=O.CCl, ΔE = +17.5 kcal/mol, barrier 93.9 kcal/mol  (loss of chloromethane)